Calculated reactions (gas phase, no zero-point energy; relative to the pair in contact; machine-learned potential, ±0.5 kcal/mol)

reaction, barrier (kcal/mol)
FCCCl.[Br-] >> FCCBr.[Cl-]  22
FCCCl.[Br-] >> ClCCBr.[F-]  37
FCCCl.[Br-] >> C=CF.Cl.[Br-]  51
C=CCCCCl.[Br-] >> C=CCCCBr.[Cl-]  18
C=CCCCCl.[Br-] >> Br.C=CCC=C.[Cl-]  37
CC(Cl)C(F)(F)F.[Br-] >> CC(Br)C(F)(F)F.[Cl-]  29
CC(Cl)C(F)(F)F.[Br-] >> C=CC(F)(F)F.Cl.[Br-]  39
CC(Cl)C(F)(F)F.[Br-] >> CC(Cl)Br.F[C-](F)F  80
OCCCCCl.[Br-] >> OCCCCBr.[Cl-]  23
OCCCCCl.[Br-] >> Br.C=CCCO.[Cl-]  39
OCCCCCl.[Br-] >> C=CCCO.Cl.[Br-]  41
OCCCCl.[Br-] >> OCCCBr.[Cl-]  20
OCCCCl.[Br-] >> C=CCO.Cl.[Br-]  38
ClCCC1CCC1.[Br-] >> BrCCC1CCC1.[Cl-]  20
ClCCC1CCC1.[Br-] >> ClCC[CH-]CCCBr  66
ClCCC1CCC1.[Br-] >> [CH2-]CCC(Br)CCCl  74